Isomers, calculated energies in kJ/mol (electronic energies, gas phase; best shapes found; machine-learned potential)

| isomer | energy |
|---|---|
| CC1(CNN)CCCC1 | 0 |
| CC[C@]1(C)CN(N)[C@H]1C | 59 ± 3 |
| C=CC(C)(CC)CNN | 71 ± 3 |

---

| isomer | energy |
|---|---|
| N#CCC(=O)NO | 0 |
| N=C1CC(=O)NO1 | 2 ± 2 |
| N#CC/C(O)=N\O | 29 ± 2 |
| N#C/C=C(/O)NO | 61 ± 2 |
| N=C1CC(=O)N1O | 64 ± 2 |
| N=C=CC(=O)NO | 96 ± 2 |

---

| isomer | energy |
|---|---|
| CC(CCO)N=P | 0 |
| CCC(C)[N+]([O-])=P | 92 ± 2 |
| CC1CCON1P | 95 ± 2 |
| C=CCCONP | 165 ± 2 |
| CC(CC[O-])[N+]#[PH2] | 280 ± 9 |

---

| isomer | energy |
|---|---|
| CC(O)(NS)C(=O)C#N | 0 |
| CC1(S)NOC(=N)C1=O | 92 ± 3 |
| CC(S)(NO)C(=O)C#N | 104 ± 3 |
| CC1(NO)SC(=N)C1=O | 109 ± 3 |
| CC([S-])([NH2+]O)C(=O)C#N | 156 ± 3 |

---

| isomer | energy |
|---|---|
| C[C@H]1S[C@]12N=CCO[C@H]2O | 0 |
| C[C@H]1S[C@H]2COC(O)=C1N2 | 60 ± 3 |
| C[C@@H]1[C]N2[C@H](O)OC[C@@H]2S1 | 90 ± 3 |
| C[C@H]1S[C@H]2CO[C@@H](O)C1=N2 | 137 ± 3 |

---

| isomer | energy |
|---|---|
| CCP(Cl)CC(C)=O | 0 |
| CCP(Cl)CCC=O | 28 ± 2 |
| CCP(Cl)/C=C/CO | 77 ± 2 |
| CCP(Cl)CC1CO1 | 120 ± 2 |

---

| isomer | energy |
|---|---|
| N/C=C\C(=S)CCO | 0 |
| NCC1=C(S)CCO1 | 22 ± 2 |
| NCC1OCCC1=S | 24 ± 2 |
| NCC1OCC=C1S | 40 ± 2 |
| S[C@]12CCO[C@H]1CN2 | 67 ± 2 |
| NCC1[OH+]CC=C1[S-] | 240 ± 2 |

---

| isomer | energy |
|---|---|
| CO[C@]1([C@@H]2COC=N2)CS1 | 0 |
| COC1(/C(C)=N/C=O)CS1 | 3 ± 3 |
| COC(C=S)/C(C)=N/C=O | 27 ± 3 |
| C=C(/N=C\O)C1(OC)CS1 | 29 ± 3 |
| COC1=C(C)N=COSC1 | 69 ± 3 |
| CO[C@]12S[C@H]1[C@]2(C)/N=C\O | 153 ± 3 |

---

| isomer | energy |
|---|---|
| CC1=C(C(C)C)CNCC1 | 0 |
| C/N=C/C(=C(C)C)C(C)C | 42 ± 3 |
| C=NCC(=C(C)C)C(C)C | 68 ± 3 |
| C=[NH+][CH-]C(=C(C)C)C(C)C | 169 ± 3 |

---

| isomer | energy |
|---|---|
| C/C=C1\OC(NC)=N[SiH]1C | 0 |
| C/C=C1\O/C(=N\C)N[SiH]1C | 14 ± 3 |
| CCC(=O)[SiH](C)N=C=NC | 37 ± 3 |
| C=NC1=N[Si@H](C)[C@H](CC)O1 | 50 ± 3 |
| C/C=C(\O)[SiH](C)N=C=NC | 52 ± 3 |